Calculated reactions, lowest barriers found (gas phase, electronic energies; closed-shell steps only; ±0.6 kcal/mol)

# O=CN1CC[C@@]12C[C@H]2F
- C/C(F)=C1/CCN1C=O: barrier 64.5 kcal/mol, reaction energy -16.0 kcal/mol